Isomers by computed energy, kJ/mol (gas phase, no zero-point energy; best shapes found; from a machine-learned potential, ±2 kJ/mol)

| isomer | energy |
|---|---|
| CC1NC(C)(C)CO1 | 0 |
| CC1(C)COCCN1 | 24 |
| C=CNC(C)(C)CO | 53 |
| COCCN=C(C)C | 86 |
| CC1(C)CO[CH-]C[NH2+]1 | 320 |
| CC1(C)[CH-][OH+]CCN1 | 376 |